Calculated reactions (electronic energies, gas phase; relative to separate molecules; machine-learned potential, ±0.8 kcal/mol)

CCN1[CH:1]=[CH:2]1.C[Si]12C(=[C:4]1N)[CH2:3]2>>CCN1[C@@H:1]([C@@:4]2(N)C3=[CH:3][Si@]32C)[CH2:2]1
broken C3–H5; formed C1–C4, C2–H5
barrier 18.2 kcal/mol